Isomers, calculated energies in eV (electronic energies, gas phase; best shapes found; machine-learned potential)

| isomer | energy |
|---|---|
| C/C=C(/CSN)C(=O)Cl | 0.00 |
| CC=C=C(Cl)OCSN | 1.97 ± 0.03 |
| C/C=C(/Cl)[C]OCSN | 3.33 ± 0.03 |

| isomer | energy |
|---|---|
| C=C(F)C1=C(C)CCO1 | 0.00 |
| C=C(F)C(=O)/C(C)=C\C | 0.07 ± 0.03 |
| C=C1CCO/C1=C(/C)F | 0.18 ± 0.03 |
| CC12CCOC1=C(F)C2 | 1.10 ± 0.03 |
| C=C(F)[C-]1[O+]=CCC1C | 1.89 ± 0.09 |
| C=C(F)[C-]1[OH+]CC=C1C | 3.01 ± 0.03 |

| isomer | energy |
|---|---|
| CC[C@@H]1SCCC[C@H]1C | 0.00 |
| C/C=C/C(C)CCCS | 0.87 ± 0.03 |
| CCCC(C)CCC=S | 0.87 ± 0.03 |

| isomer | energy |
|---|---|
| BOC(=C=CBr)C(=O)C=C | 0.00 |
| CC1=C(O)C(C#CBr)=[O+][BH2-]1 | 0.41 ± 0.03 |
| C[C@@H]1BOC2=C=C(Br)O[C@H]21 | 0.46 ± 0.03 |
| CC1[BH2-][O+]=C(C#CBr)C1=O | 0.83 ± 0.03 |
| BC(C)C(=O)C#CC(=O)Br | 0.88 ± 0.03 |